Easiest reactions found, calculated (gas phase, electronic energies; products apart)

Reactions of N#Cc1ccc(C(O)S)cc1
→ N#Cc1ccc(C=S)cc1.O: barrier 41.8 ± 0.8 kcal/mol; energy change 9.1 ± 0.8 kcal/mol  (loss of water)
→ N#Cc1ccc(C=O)cc1.S: barrier 44.4 ± 0.8 kcal/mol; energy change 9.5 ± 0.8 kcal/mol  (loss of hydrogen sulfide)
→ N#CC1=CC[C@]2(C=C1)S[C@H]2O: barrier 62.9 ± 0.8 kcal/mol; energy change 28.5 ± 0.8 kcal/mol
→ N#Cc1ccccc1.OC=S: barrier 76.0 ± 0.8 kcal/mol; energy change 10.8 ± 0.8 kcal/mol
→ N#Cc1ccccc1.O=CS: barrier 87.5 ± 0.8 kcal/mol; energy change 9.8 ± 0.8 kcal/mol


Reactions of COc1ccc(C(O)S)cc1
→ COc1ccc(C=O)cc1.S: barrier 38.9 ± 0.8 kcal/mol; energy change 6.6 ± 0.8 kcal/mol  (loss of hydrogen sulfide)
→ COc1ccc(C=S)cc1.O: barrier 39.6 ± 0.8 kcal/mol; energy change 6.3 ± 0.8 kcal/mol  (loss of water)
→ COC1=CC[C@]2(C=C1)S[C@H]2O: barrier 60.4 ± 0.8 kcal/mol; energy change 26.7 ± 0.8 kcal/mol
→ COc1ccccc1.OC=S: barrier 62.4 ± 2.2 kcal/mol; energy change 10.8 ± 0.8 kcal/mol
→ COc1ccccc1.O=CS: barrier 82.0 ± 0.8 kcal/mol; energy change 9.9 ± 0.8 kcal/mol


Reactions of CC(=O)NC(O)S
→ CC(=N)O.OC=S: barrier 24.5 ± 0.5 kcal/mol; energy change 18.8 ± 0.5 kcal/mol
→ CC(=N)O.O=CS: barrier 24.5 ± 0.5 kcal/mol; energy change 17.9 ± 0.5 kcal/mol
→ CC(=O)NC=O.S: barrier 37.3 ± 0.5 kcal/mol; energy change 1.8 ± 0.5 kcal/mol  (loss of hydrogen sulfide)
→ CC(=O)NC=S.O: barrier 38.6 ± 0.5 kcal/mol; energy change 4.4 ± 0.5 kcal/mol  (loss of water)
→ C[C@]1(O)N[C@H](O)S1: barrier 43.3 ± 0.5 kcal/mol; energy change 19.2 ± 0.5 kcal/mol
→ C/C(O)=N\C(O)S: barrier 49.3 ± 0.5 kcal/mol; energy change 12.8 ± 0.5 kcal/mol  ([1,3] hydrogen shift)
→ CC(=O)/N=C/O.S: barrier 50.8 ± 0.5 kcal/mol; energy change 15.7 ± 0.5 kcal/mol  (loss of hydrogen sulfide)


Reactions of O[C@H](S)[C@H]1CO1
→ O.S=CC1CO1: barrier 40.4 ± 0.4 kcal/mol; energy change 13.4 ± 0.4 kcal/mol  (loss of water)
→ O=CC1CO1.S: barrier 50.0 ± 0.4 kcal/mol; energy change 13.3 ± 0.4 kcal/mol  (loss of hydrogen sulfide)
→ O[C@H]1OC[C@@H]1S: barrier 52.9 ± 0.4 kcal/mol; energy change -7.6 ± 0.4 kcal/mol
→ OC[C@H]1O[C@@H]1S: barrier 56.7 ± 0.4 kcal/mol; energy change 1.0 ± 0.4 kcal/mol
→ OC/C=C(/O)S: barrier 66.3 ± 0.4 kcal/mol; energy change -12.2 ± 0.4 kcal/mol
→ C1CO1.OC=S: barrier 83.5 ± 0.4 kcal/mol; energy change 14.1 ± 0.4 kcal/mol